Addition, calculated reaction energy and barrier (electronic energies, gas phase; relative to separate molecules; closed-shell steps only)

(reaction energy, barrier; kJ/mol)
- C=C(C)C=C=O.NN → C/C(=C\C=O)CNN: -60 ± 2, 267 ± 2
- O=C=CC1CC1.c1c[nH]cn1 → O=C(CC1CC1)n1ccnc1: -137 ± 3, 211 ± 3
- C=C/C=C/OC.O=C=CC1CO1 → COC/C=C\CC1(C=C=O)CO1: -75 ± 2, 258 ± 2
- CN(C)/C=C/CF.c1ccncc1 → CN(C)/C(=C/CF)C1C=CCC=N1: 54 ± 4, 270 ± 4
- C=P.N#CC=C=O → O=C=C=C=NCP: -12 ± 2, 146 ± 2
- O=C=CCCO.c1cc[nH]c1 → OCC/C=C(\O)C1C=CN=C1: -1 ± 3, 182 ± 3
- C=CN(C)C.c1cc[nH]c1 → CN(C)CCn1cccc1: -62 ± 3, 338 ± 3
- CC(=O)OC=C=O.CCO → CC(=O)OCC(=O)CCO: -155 ± 2, 201 ± 2
- Br.C=C(C)/C=C/N(C)C → C=C(C)C(Br)CN(C)C: -44 ± 3, 175 ± 3
- B.O=C=C[SiH3] → BO/C=C\[SiH3]: -208 ± 2, 20 ± 2
- C=[N+]=[N-].CC#C/C=C/N(C)C → C=NNCN(C)/C=C/C#CC: -73 ± 3, 194 ± 3
- CC(=O)O.O=C=CBr → C=C(O)O/C(O)=C/Br: 50 ± 2, 140 ± 2
- O=C=CCl.c1ccoc1 → ClC#COC1C=COC1: 135 ± 3, 215 ± 3
- C=CC(O)(F)S.SC1=CCC=N1 → C=C[C@@](F)(S)O[C@H]1CCC(S)=N1: -70 ± 4, 172 ± 4
- C/C=C/N(C)C.CN → CCC(CN)N(C)C: -77 ± 2, 334 ± 2